Computed activation energies (gas phase, electronic energies; closed-shell steps only)

Start: CCC(N)C1CC1

| product | barrier (kcal/mol) |
|---|---|
| C/C=C/C(N)CC | 70.8 ± 2.1 |
| C=CCC(N)CC | 71.4 ± 2.1 |
| CC/C=C(/N)CC | 73.5 ± 2.1 |

Start: C=C(C(C)S)N(C)N

| product | barrier (kcal/mol) |
|---|---|
| C[C@H]1S[C@]1(C)N(C)N | 32.2 ± 0.6 |
| C[C@H]1S[C@@]1(C)N(C)N | 38.9 ± 0.6 |

Start: C=NCSC1(O)CO1

| product | barrier (kcal/mol) |
|---|---|
| C=NCSC(=O)CO | 31.4 ± 0.6 |
| C=NCOCC(O)=S | 36.9 ± 0.6 |
| C=NCSCC(=O)O | 45.3 ± 0.6 |
| C=NCS.O=C1CO1 | 52.0 ± 0.6 |
| C=NCSC(=O)OC | 61.0 ± 0.6 |
| O=C(O)CCN1CS1 | 63.6 ± 2.1 |